Calculated reactions, lowest barriers found (gas phase, no zero-point energy; products apart, ions in contact; machine-learned potential)

Reactions of C=CC1(CC)CC=N1

| product | barrier (kJ/mol) | reaction energy (kJ/mol) | kind |
|---|---|---|---|
| C=C/N=C(/C=C)CC | 137 ± 2 | -35 ± 2 | ring opening |
| C=C/N=C(\C=C)CC | 161 ± 2 | -29 ± 2 | ring opening |
| C=C.C=CC1=NCC1 | 244 ± 2 | 98 ± 2 | loss of ethylene |
| C/C=C1/CC=N1.C=C | 260 ± 2 | 111 ± 2 | loss of ethylene |
| C#N.C=CC(=C)CC | 297 ± 9 | -5 ± 2 | retro-[2+2] cycloaddition |
| [C-]#[N+]C(C)(C=C)CC | 327 ± 3 | -34 ± 2 |  |

Reactions of FC(F)(Br)C1=CCOO1

| product | barrier (kJ/mol) | reaction energy (kJ/mol) | kind |
|---|---|---|---|
| O=CCC(=O)C(F)(F)Br | 82 ± 9 | -286 ± 3 |  |
| Br.FC(F)=C1C=COO1 | 246 ± 3 | 79 ± 3 | loss of hydrogen bromide |

Reactions of O=C1OCOC1(F)Br

| product | barrier (kJ/mol) | reaction energy (kJ/mol) | kind |
|---|---|---|---|
| C=O.O=C(F)C(=O)Br | 207 ± 2 | 83 ± 2 | loss of formaldehyde |
| O=C1OC[O+]=C1F.[Br-] | 262 ± 9 | 254 ± 9 | dissociation |
| O=COC(F)(Br)C=O | 326 ± 3 | 38 ± 2 |  |

Reactions of CO[C@@]1(C)C[C@H](F)C1=O

| product | barrier (kJ/mol) | reaction energy (kJ/mol) | kind |
|---|---|---|---|
| C=C(C)OC.O=C=CF | 202 ± 3 | 143 ± 3 | retro-[2+2] cycloaddition |
| CO[C@@]1(C)C(=O)C[C@@H]1F | 221 ± 3 | -11 ± 3 |  |
| C=O.CC1=C(O)C(F)C1 | 245 ± 3 | 79 ± 3 | loss of formaldehyde |
| COC1(C)C=CC1=O.F | 285 ± 3 | 46 ± 3 | loss of hydrogen fluoride |
| CO[C@@]1(C)C[C@@]1(F)C=O | 287 ± 3 | 30 ± 3 |  |
| C=C1CC(F)C1=O.CO | 294 ± 3 | 80 ± 3 | loss of methanol |

Reactions of C#CP(O)C(=C)C(Br)=C=S

| product | barrier (kJ/mol) | reaction energy (kJ/mol) | kind |
|---|---|---|---|
| C=C1C(Br)=C([S-])C=C=P1=[OH+] | 98 ± 3 | 54 ± 9 | ring closure (ring of 6) |
| C#CP(=[OH+])=C1CC([S-])=C1Br | 121 ± 3 | -12 ± 3 | ring closure (ring of 4) |
| C#CP1OC(S)=C(Br)C1=C | 125 ± 3 | -63 ± 3 |  |
| C#CP1OC(=S)C(Br)C1=C | 214 ± 3 | -73 ± 3 |  |
| C#C.C=C(P=O)C(Br)=C=S | 270 ± 3 | 90 ± 3 | loss of acetylene |

Reactions of CCOc1cncn1Cl

| product | barrier (kJ/mol) | reaction energy (kJ/mol) | kind |
|---|---|---|---|
| CCOC1=NC(Cl)N=C1 | 136 ± 9 | -107 ± 3 | [1,5] shift of a group |
| C=C.O=C1CN=CN1Cl | 187 ± 3 | 41 ± 3 | loss of ethylene |
| C=C.Oc1cncn1Cl | 271 ± 3 | 84 ± 3 | loss of ethylene |
| ClN1CN=CC12CCO2 | 326 ± 3 | 74 ± 3 |  |
| C[C@@H]1O[C@]12C=NCN2Cl | 364 ± 3 | 84 ± 3 |  |